Computed reactions and their energies (gas phase, no zero-point energy; reactants and products apart; closed-shell steps only; ±0.7 kcal/mol)

Start: C1CPON1.ClCCCBr
→ OPCCNC(Cl)CCBr: ΔE -46.4 kcal/mol
→ CCNOPC(CCl)CBr: ΔE -4.5 kcal/mol

---

Start: C/C=C(/O)C(=S)CC
→ C=C/C(O)=C(\S)CC: ΔE +4.2 kcal/mol  ([1,5] hydrogen shift)
→ CCC(=O)C(=S)CC: ΔE -7.2 kcal/mol  ([1,3] hydrogen shift)

---

Start: CCSCC(C)CC(=O)Br
→ Br.CCSCC(C)C=C=O: ΔE +31.7 kcal/mol  (loss of hydrogen bromide)
→ C/C=C/SCC.C=C(O)Br: ΔE +43.5 kcal/mol
→ CCSCC(C)/C=C(/O)Br: ΔE +21.6 kcal/mol  ([1,3] hydrogen shift)
→ CCSCC(C)/C=C(\O)Br: ΔE +18.3 kcal/mol  ([1,3] hydrogen shift)
→ CCSCC(CBr)CC=O: ΔE +11.1 kcal/mol

---

Start: CC[C@@H]([SiH3])[C@H](C)N
→ C=CC([SiH3])CC.N: ΔE +15.1 kcal/mol  (loss of ammonia)
→ C.CCC([SiH3])C=N: ΔE +13.9 kcal/mol  (loss of methane)
→ CC=N.CCC[SiH3]: ΔE +16.2 kcal/mol

---

Start: CC/C(P)=N/P.SCC1=CCC1
→ CC/C(P)=N/P[C@@H]1CC[C@H]1CS: ΔE -31.5 kcal/mol  (addition)
→ CC/C(=N/P)P[C@@H]1CC[C@H]1CS: ΔE -29.4 kcal/mol  (addition)

---

Start: BrCCC1=CCC1
→ C=CC(=C)CCBr: ΔE -9.1 kcal/mol  (ring opening)
→ Br.C=CC1=CCC1: ΔE +17.2 kcal/mol  (loss of hydrogen bromide)